Calculated reactions (gas phase, electronic energies; relative to separate molecules; closed-shell steps only)

Start: C#N.O=C=NCC=O

| product | barrier (kcal/mol) | kind |
|---|---|---|
| N=CO/C=C/N=C=O | 39.2 ± 0.6 | addition |
| N=CC(=O)/N=C\C=O | 45.1 ± 0.6 | addition |
| N=CC(=O)/N=C/C=O | 45.4 ± 0.6 | addition |
| C=NC(=O)/N=C\C=O | 47.4 ± 0.6 | addition |
| C1=NC2CN=C(O1)O2 | 58.5 ± 0.6 |  |
| C=NC(=O)CN=C=O | 66.2 ± 0.6 | addition |

Start: O=C=NC[SiH3].c1cc[nH]c1

| product | barrier (kcal/mol) | kind |
|---|---|---|
| O=C=NC[SiH2]C1C=CCN1 | 37.4 ± 0.7 | addition |
| O=C(/N=C\[SiH3])C1C=CNC1 | 47.1 ± 0.7 | addition |
| O=C(/N=C/[SiH3])C1C=CNC1 | 47.5 ± 0.7 | addition |
| O/C(=N/C[SiH3])n1cccc1 | 52.0 ± 0.7 | addition |
| O/C(=N/C[SiH3])C1C=CN=C1 | 53.3 ± 0.7 | addition |
| O=C=N[C@@H]([SiH3])[C@@H]1C=CCN1 | 57.0 ± 0.7 | addition |

Start: CC#CN(S)C(O)=C=C=O

| product | barrier (kcal/mol) | kind |
|---|---|---|
| CC=C=NS.O=C=C=C=O | 39.7 ± 0.7 |  |
| CC=C=[N+]([S-])C(O)=C=C=O | 45.5 ± 0.7 | [1,4] hydrogen shift |

Start: C=CN(C)C.O=C=NCC(F)F

| product | barrier (kcal/mol) | kind |
|---|---|---|
| CN(C)CCC(=O)/N=C/C(F)F | 33.0 ± 0.8 | addition |

Start: BC.CN=C=O

| product | barrier (kcal/mol) | kind |
|---|---|---|
| CBO/C=N/C | 5.2 ± 0.4 | addition |
| C[BH2-]OC1=[NH+]C1 | 67.3 ± 0.5 |  |

Start: C=[N+](C)[O-].O=C=NCC=O

| product | barrier (kcal/mol) | kind |
|---|---|---|
| C=NC.O=CCN1OC1=O | 41.0 ± 0.7 |  |
| C=[N+](C)OCC=O.N#C[O-] | 72.0 ± 0.7 | substitution at carbon |

Start: C=COC.O=C=NCS

| product | barrier (kcal/mol) | kind |
|---|---|---|
| COCCC(=O)/N=C\S | 36.1 ± 0.6 | addition |
| COCCC(=O)/N=C/S | 36.8 ± 0.6 | addition |
| COC1CC(=O)N1CS | 43.0 ± 0.6 | [2+2] cycloaddition |
| COCCSCN=C=O | 62.5 ± 0.7 | addition |

Start: CC(C)/C(=C/CO)CN

| product | barrier (kcal/mol) | kind |
|---|---|---|
| C=C/C(=C/N)C(C)C.O | 64.9 ± 0.6 | loss of water |